Calculated reaction energies (gas phase, no zero-point energy; relative to separate molecules; products apart, ions in contact)

reaction, reaction energy (kcal/mol)
O=[O+][O-].c1ccc(C2CS2)cc1 >> C1=C[C@@H]2OOO[C@@H]2C=C1[C@H]1CS1  -21.4 ± 0.9
O=[O+][O-].c1ccc(C2CS2)cc1 >> C1=C[C@@H]2OOO[C@]2([C@H]2CS2)C=C1  -22.9 ± 0.9
O=[O+][O-].c1ccc(C2CS2)cc1 >> OOOC1(c2ccccc2)CS1  -44.0 ± 0.8
O=[O+][O-].c1ccc(C2CS2)cc1 >> C1=[S+]C1c1ccccc1.[O-]OO  16.9 ± 2.2
O=[O+][O-].c1ccc(C2CS2)cc1 >> OOOc1cccc(C2CS2)c1  -44.7 ± 0.8
O=[O+][O-].OC1CS1 >> O=CC[S+]=O.[O-]O  -54.5 ± 2.1
C#CC1CS1.O=[O+][O-] >> C1=C(C2CS2)OOO1  -63.4 ± 0.7
C#CC1CS1.O=[O+][O-] >> C#CC1C=[S+]1.[O-]OO  18.1 ± 2.1
CP(C)C1CS1.O=[O+][O-] >> CP1(C)(C2CS2)OOO1  -61.3 ± 0.7
CP(C)C1CS1.O=[O+][O-] >> CP(C)C1=[S+]C1.[O-]OO  9.8 ± 2.1
O=COO.OB(O)C1CS1 >> O=CO.O=S1CC1B(O)O  -45.3 ± 0.7
O=COO.OB(O)C1CS1 >> OO[C@@H](OB(O)O)[C@H]1CS1  -25.3 ± 0.7
O=COO.OB(O)C1CS1 >> O=COB(O)C1CS1.OO  8.4 ± 0.7
COC(=O)C1CS1.O=COO >> COC(=O)C1CS1=O.O=CO  -46.9 ± 0.8
CC(=O)OC1CS1.Oc1ccccc1 >> C[C@@](O)(O[C@@H]1CS1)[C@H]1C=CC=CC1=O  17.4 ± 1.0
CC(=O)OC1CS1.Oc1ccccc1 >> CC(=O)O[C@@]1([C@H]2C=CCC=C2O)CS1  5.9 ± 1.0
CC(=O)OC1CS1.Oc1ccccc1 >> CC(=O)O[C@@H]1S[C@H]1[C@H]1C=C[C@H](O)C=C1  10.8 ± 1.0
NC(=O)C1CS1.Oc1ccccc1 >> N[C@@](O)([C@@H]1CS1)[C@@H]1C=CC=CC1=O  17.2 ± 0.9
NC(=O)C1CS1.Oc1ccccc1 >> N=C(O[C@@]1(O)C=CC=CC1)[C@@H]1CS1  25.6 ± 0.9
NC(=O)C1CS1.Oc1ccccc1 >> NC(=O)[C@@]1([C@H]2C=CCC(O)=C2)CS1  7.0 ± 0.9
CC#CC1CS1.Oc1ccccc1 >> C/C=C(\[C@@H]1CS1)[C@@H]1C=CC=CC1=O  -15.6 ± 0.9
C=P.Cc1ccc(C2CS2)cc1 >> CC1=C[C@@H]2CP[C@H]1C=C2[C@@H]1CS1  -9.1 ± 0.9
C=P.Cc1ccc(C2CS2)cc1 >> CC1=C[C@@H]2PC[C@H]1C=C2[C@@H]1CS1  -10.9 ± 0.9
C=P.Cc1ccc(C2CS2)cc1 >> C=P[C@@H]1C=C(C)C=C[C@H]1[C@@H]1CS1  6.5 ± 0.9
C=P.Cc1ccc(C2CS2)cc1 >> CC1=CC2PCCSC=C2C=C1  -15.6 ± 0.9
C=P.CN(C)C1CS1 >> C=PSCCN(C)C  -33.8 ± 0.6
C=P.CN(C)C1CS1 >> CP[C@@H]1S[C@H]1N(C)C  -31.3 ± 0.6
C=P.CN(C)C1CS1 >> CPCN(C)C1CS1  -26.9 ± 0.6
C=P.OCCC1CS1 >> CPOCCC1CS1  -35.8 ± 0.6
C=P.OCCC1CS1 >> PCOCCC1CS1  -14.1 ± 0.6
C=P.OCCC1CS1 >> C=PCC(S)CCO  -22.6 ± 0.6
C=P.OCCC1CS1 >> OCCC1CCPS1  -54.3 ± 0.6